Lowest calculated barriers found (electronic energies, gas phase; reactants and products apart; machine-learned potential)

reaction, barrier, reaction energy (kcal/mol)
C=C/C=C\OC.N#CCC1CS1 -> C=CC[C@@H](N=C=C[C@@H]1CS1)OC | 43.8 ± 0.9 | 7.4 ± 0.8
C=C/C=C\OC.N#CCC1CS1 -> CO/C=C\CCN=C=CC1CS1 | 48.7 ± 0.9 | 8.3 ± 0.8
C=C/C=C\OC.N#CCC1CS1 -> C/C=C\[C@@H](OC)[C@]1(CC#N)CS1 | 56.8 ± 0.8 | -21.9 ± 0.8
C=C/C=C\OC.N#CCC1CS1 -> COC=C=CC/N=C/CC1CS1 | 59.2 ± 0.8 | 16.4 ± 0.8
FC1=CC=CC1=S -> FC1=C2SC2C=C1 | 38.6 ± 2.1 | 33.7 ± 0.5
FC1=CC=CC1=S -> FC1=CCC2=C1S2 | 78.1 ± 0.5 | 55.1 ± 0.5
FC1=CC=CC1=S -> FC1=CC=C=C1S | 84.6 ± 2.1 | 64.9 ± 2.1
FC1=CC=CC1=S -> FC1=C(S)C=C=C1 | 113.0 ± 0.5 | 64.2 ± 2.1
C=COC.COc1ccc(C2CS2)cc1 -> CO[C@@H]1C[C@]2(OC)C=C[C@@]1([C@@H]1CS1)C=C2 | 41.2 ± 1.1 | 6.4 ± 1.1
N.NCC1CS1 -> NCC(S)CN | 47.0 ± 0.4 | -11.6 ± 0.4
NC1=NC=C=C1 -> C#C[CH-][N+]#CN | 23.4 ± 2.0 | 1.9 ± 2.0
NC1=NC=C=C1 -> N=C1C=C=CN1 | 42.7 ± 2.0 | -3.6 ± 2.0
NC1=NC=C=C1 -> NC1=C=CC=N1 | 59.8 ± 2.0 | -2.1 ± 2.0
ClC1CS1.F -> FC(Cl)CS | 47.9 ± 0.4 | -14.4 ± 0.3
ClC1CS1.F -> FCC(S)Cl | 49.7 ± 0.3 | -9.9 ± 0.3
CCON/C=C(\C)CC -> CC=O.CCC(C)C=N | 29.6 ± 0.7 | -30.2 ± 0.6
CCON/C=C(\C)CC -> CCO/N=C/C(C)CC | 59.8 ± 0.7 | -12.7 ± 0.6
CC(=O)CC1CS1.N -> C[C@@](N)(O)C[C@H]1CS1 | 34.7 ± 0.6 | -8.1 ± 0.6
CC(=O)CC1CS1.N -> CC(=O)CC(N)CS | 46.6 ± 0.6 | -14.2 ± 0.6
CC(=O)CC1CS1.N -> CC(N)=O.CC1CS1 | 69.7 ± 0.6 | -9.6 ± 0.6
CC(=O)NC1CS1.NN -> C[C@@](O)(NN)N[C@@H]1CS1 | 35.6 ± 0.6 | -4.7 ± 0.6
C1=CCC=C1.CC(=O)NC1CS1 -> CC(=O)N[C@@H]1S[C@H]1[C@@H]1C=CCC1 | 52.8 ± 0.9 | -22.6 ± 0.8
Br.CC(C)C1CS1 -> CC(C)C(Br)CS | 34.3 ± 0.5 | -17.0 ± 0.5
Br.CC(C)C1CS1 -> CC(C)C(S)CBr | 39.3 ± 0.5 | -15.3 ± 0.5
Br.CC(C)C1CS1 -> CC(C)CCSBr | 54.9 ± 0.6 | -16.3 ± 0.5
F[C@@H]1CC[C@@](Br)(OC#CS)C1 -> FC1C=C(Br)CC1.O=C=CS | 28.1 ± 0.8 | -13.5 ± 0.8
F[C@@H]1CC[C@@](Br)(OC#CS)C1 -> FC1CC=C(Br)C1.O=C=CS | 32.5 ± 0.8 | -13.3 ± 0.8
F[C@@H]1CC[C@@](Br)(OC#CS)C1 -> F[C@@H]1CC[C@@](Br)([O+]=C=C[S-])C1 | 45.4 ± 0.8 | 22.9 ± 0.8
F[C@@H]1CC[C@@](Br)(OC#CS)C1 -> F.SC#COC1(Br)C=CCC1 | 58.5 ± 0.8 | 13.0 ± 0.8
F[C@@H]1CC[C@@](Br)(OC#CS)C1 -> F.SC#COC1(Br)CC=CC1 | 63.1 ± 0.8 | 14.1 ± 0.8